Computed reactions, easiest found (electronic energies, gas phase; reactants and products apart; from a machine-learned potential)

From CP(C)C1NO1
* CP(C)NC=O, barrier 129 ± 9 kJ/mol, reaction energy -311 ± 2 kJ/mol
* CPC.N=C=O, barrier 145 ± 9 kJ/mol, reaction energy -221 ± 2 kJ/mol  (loss of isocyanic acid)
* CP(C)/C=[NH+]/[O-], barrier 166 ± 2 kJ/mol, reaction energy -47 ± 2 kJ/mol  (ring opening)

From C=NC1C=CS1.OC(CF)CF
* C=N[C@@H]1C[C@@H](OC(CF)CF)S1, barrier 210 ± 4 kJ/mol, reaction energy -77 ± 4 kJ/mol  (addition)
* C=N[C@@H]1SC[C@@H]1[C@H](F)[C@H](O)CF, barrier 388 ± 4 kJ/mol, reaction energy -129 ± 4 kJ/mol  (addition)

From NC[SiH]1CC=NC=C1O
* NC[Si]1=C(O)C=NCC1, barrier 179 ± 3 kJ/mol, reaction energy +98 ± 3 kJ/mol  ([1,5] hydrogen shift)
* NC[Si@@H]1C=CN=C[C@@H]1O, barrier 187 ± 3 kJ/mol, reaction energy +52 ± 3 kJ/mol  ([1,5] hydrogen shift)
* O[C@@H]1C=N[C@@H]2C[Si@H]1CN2, barrier 192 ± 3 kJ/mol, reaction energy +31 ± 3 kJ/mol
* N[C@@H]1[Si@H]2CCN=C[C@@]12O, barrier 233 ± 3 kJ/mol, reaction energy +119 ± 3 kJ/mol
* C=N.OC1=[SiH]CC=NC1, barrier 271 ± 3 kJ/mol, reaction energy +248 ± 3 kJ/mol
* NC[Si@@]12C[C@@H]1N=C[C@H]2O, barrier 274 ± 3 kJ/mol, reaction energy +119 ± 3 kJ/mol
* NC[SiH]1CC=NCC1=O, barrier 283 ± 3 kJ/mol, reaction energy +2 ± 3 kJ/mol  ([1,3] hydrogen shift)
* NCC1C[SiH]=C(O)C=N1, barrier 301 ± 3 kJ/mol, reaction energy +123 ± 3 kJ/mol  ([1,5] shift of a group)
* NC[Si]1=C(O)[CH-][NH+]=CC1, barrier 304 ± 3 kJ/mol, reaction energy +141 ± 3 kJ/mol  (hydrogen shift)

From C[C@@H]1S[C@@](N)(F)[C@@H]1O
* C[C@H](S)[C@@H](O)C(=N)F, barrier 161 ± 2 kJ/mol, reaction energy +1 ± 2 kJ/mol
* C[C@@H]1SC(=N)[C@@H]1O.F, barrier 188 ± 2 kJ/mol, reaction energy +45 ± 2 kJ/mol  (loss of hydrogen fluoride)
* C/C=C\O.NC(F)=S, barrier 250 ± 2 kJ/mol, reaction energy +60 ± 2 kJ/mol  (retro-[2+2] cycloaddition)
* C[C@@H](O)[C@@H]1S[C@@]1(N)F, barrier 270 ± 2 kJ/mol, reaction energy +28 ± 2 kJ/mol
* CCSC(N)(F)C=O, barrier 354 ± 2 kJ/mol, reaction energy +11 ± 2 kJ/mol